Calculated reaction energies (electronic energies, gas phase; relative to separate molecules; ±4 kJ/mol)

reactant: C1C[C:3](=[CH2:2])CP1.CON(CS)[SH:1]
product: CON(CS)[S:1][C:3]1([CH3:2])CCPC1
bonds: broken S1–H4; formed S1–C3, H4–C2
reaction energy: -96 kJ/mol

reactant: C1C[C:3](=[CH2:2])CP1.CON(S)C[SH:1]
product: CON(S)C[S:1][C:3]1([CH3:2])CCPC1
bonds: broken S1–H4; formed S1–C3, H4–C2
reaction energy: -91 kJ/mol

reactant: C1C[C:3](=[CH2:2])CP1.CON(S)C[SH:1]
product: CON(S)C[S:1][CH2:2][CH:3]1CCPC1
bonds: broken S1–H4; formed S1–C2, H4–C3
reaction energy: -81 kJ/mol

reactant: C1C[C:4](=[CH2:3])CP1.SCN(S)[O:2][CH3:1]
product: SCN(S)[O:2][CH2:3][C:4]1([CH3:1])CCPC1
bonds: broken C1–O2; formed C1–C4, O2–C3
reaction energy: -109 kJ/mol